Computed reactions, easiest found (gas phase, electronic energies; reactants and products apart; closed-shell steps only)

**C[C@@H]1NCC[C@]1(C=S)CN**
→ C/C=N/CC/C(=C/[S-])C[NH3+]: barrier 1.59 ± 0.03 eV, ΔE = 0.67 ± 0.03 eV
→ C=N.CC1NCC/C1=C/S: barrier 1.67 ± 0.03 eV, ΔE = 0.99 ± 0.03 eV
→ C=CNCC/C(=C/S)CN: barrier 1.70 ± 0.03 eV, ΔE = 0.71 ± 0.03 eV
→ CC1=[NH+]CCC1(CN)C[S-]: barrier 1.71 ± 0.03 eV, ΔE = 0.73 ± 0.03 eV
→ C[C@@H]1NCC[C@@]1(C=N)CS: barrier 1.95 ± 0.03 eV, ΔE = -0.21 ± 0.03 eV
→ C=CNC(C)/C(=C\S)CN: barrier 2.36 ± 0.03 eV, ΔE = 0.51 ± 0.03 eV
→ C=CNCCC(C=S)CN: barrier 2.83 ± 0.03 eV, ΔE = 0.65 ± 0.03 eV
→ C[C@@H]1NCC[C@]12CNSC2: barrier 2.88 ± 0.03 eV, ΔE = -0.20 ± 0.03 eV
→ C[C@@H]1NC[C@H]2[C@@H](S)[C@@]12CN: barrier 2.98 ± 0.03 eV, ΔE = 0.30 ± 0.03 eV
→ C.NCC1(C=S)C=NCC1: barrier 3.58 ± 0.09 eV, ΔE = 0.54 ± 0.03 eV
→ C=N.C[C@@H]1NCC[C@H]1C=S: barrier 4.29 ± 0.03 eV, ΔE = 1.01 ± 0.03 eV

**O=CC(O)COP(=O)(O)O**
→ O=CC1COP(O)(O)(O)O1: barrier 1.22 ± 0.03 eV, ΔE = 0.49 ± 0.03 eV
→ O=P1(O)OCC(C(O)O)O1: barrier 2.32 ± 0.03 eV, ΔE = 0.00 ± 0.03 eV
→ O=C1C(O)COP1(O)(O)O: barrier 2.55 ± 0.03 eV, ΔE = 1.42 ± 0.03 eV
→ O=P(O)(O)OC/C(O)=C\O: barrier 3.44 ± 0.03 eV, ΔE = 0.32 ± 0.03 eV

**C=C1[C@H]2CSS[C@@H]12**
→ C=CC(=C)C=S=S: barrier 1.26 ± 0.02 eV, ΔE = 0.02 ± 0.02 eV
→ C=C=CC1CS1=S: barrier 2.16 ± 0.02 eV, ΔE = 0.90 ± 0.02 eV
→ S=CC1=CCSC1: barrier 2.17 ± 0.09 eV, ΔE = -0.95 ± 0.02 eV
→ C=C1[C@@H](C=S)[C@H]1S: barrier 2.83 ± 0.09 eV, ΔE = 0.81 ± 0.02 eV
→ C=CC1=CCSS1: barrier 3.16 ± 0.02 eV, ΔE = -0.88 ± 0.02 eV

**CS[C@]1(C)C[C@H](CCl)C1**
→ C=C1CC(C)(SC)C1.Cl: barrier 2.68 ± 0.03 eV, ΔE = 0.86 ± 0.03 eV
→ CS[C@@]1(C)CC[C@@H](Cl)C1: barrier 2.72 ± 0.03 eV, ΔE = -0.78 ± 0.03 eV
→ C=C(C)SC.C=CCCl: barrier 2.78 ± 0.09 eV, ΔE = 0.94 ± 0.03 eV
→ CC1=CC(CCl)C1.CS: barrier 3.12 ± 0.03 eV, ΔE = 1.14 ± 0.03 eV

**C1=NOO1.CC#CC(C)F**
→ C=C=C(C(C)F)N1COO1: barrier 1.94 ± 0.03 eV, ΔE = 0.11 ± 0.03 eV

**C=C[C@@]1(C)NNC=C[C@@H]1C**
→ C/C=C/C=N.C=CC(C)=N: barrier 1.75 ± 0.03 eV, ΔE = 0.04 ± 0.03 eV
→ C/C=C\C=N.C=CC(C)=N: barrier 2.11 ± 0.03 eV, ΔE = 0.12 ± 0.03 eV

**CCN1CNCC(O)(NC)O1**
→ CCN1CNCC(=O)O1.CN: barrier 1.67 ± 0.03 eV, ΔE = 0.37 ± 0.03 eV
→ CCN1CNC/C(=N/C)O1.O: barrier 2.02 ± 0.03 eV, ΔE = 0.61 ± 0.03 eV
→ CCN(O)CNCC(=O)NC: barrier 2.10 ± 0.03 eV, ΔE = -0.39 ± 0.03 eV
→ C=NCC(O)(NC)ONCC: barrier 2.78 ± 0.03 eV, ΔE = 0.51 ± 0.03 eV
→ CCN[C@@H]1NC[C@@](O)(NC)O1: barrier 3.34 ± 0.03 eV, ΔE = -1.47 ± 0.03 eV

**CC1(C)CNN[Si]1(C)S**
→ C.CC1(C)CNN[Si]1=S: barrier 2.25 ± 0.03 eV, ΔE = 0.69 ± 0.03 eV
→ CC(C)CNN[Si](C)=S: barrier 2.32 ± 0.03 eV, ΔE = 0.25 ± 0.03 eV
→ CC1(C)CN[Si]1(C)NS: barrier 2.59 ± 0.03 eV, ΔE = 0.02 ± 0.03 eV
→ CC(C)(C=N)[Si](C)(N)S: barrier 3.19 ± 0.09 eV, ΔE = -0.98 ± 0.03 eV
→ C=[Si](S)NNCC(C)C: barrier 3.94 ± 0.03 eV, ΔE = 1.99 ± 0.03 eV
→ C.CC1(C)CNN=[Si]1S: barrier 4.03 ± 0.03 eV, ΔE = 2.29 ± 0.03 eV
→ C=NN[Si](C)(S)C(C)C: barrier 4.46 ± 0.03 eV, ΔE = 0.20 ± 0.03 eV